Easiest reactions found, calculated (gas phase, electronic energies; relative to separate molecules; products in contact; ±0.7 kcal/mol)

C=C[C@H]1[C@H]2O[C@@]12C(=C)F
→ C=C/C=C/C(=O)C(=C)F: Ea = 17.9 kcal/mol, reaction energy -62.0 kcal/mol
→ C=C/C=C(/C=O)C(=C)F: Ea = 20.1 kcal/mol, reaction energy -60.7 kcal/mol


C=CNCO.CSSNC=S
→ C/C=[NH+]\CO.CSS/N=C\[S-]: Ea = 17.7 kcal/mol, reaction energy 3.2 kcal/mol  (hydrogen transfer between molecules)